Loss of formaldehyde: 6 computed examples (gas phase, electronic energies; products apart, ions in contact; closed-shell steps only; ±0.7 kcal/mol)

reaction energy, barrier in kcal/mol
C=C[C@H](F)/C=N\[C@H](C)OC>>C=CC(F)C/N=C/C.C=O  8  46
COCOCC(CN)OC>>C=O.COCC(CN)OC  16  77
N=C(CSN)OCCO>>C=O.COC(=N)CSN  23  72
C[C@H]1[C@H](S)CN1CO>>C=O.C[C@@H]1NC[C@H]1S  20  42
COCc1cccc([N+]#N)c1>>C=C1C=CC=C([N+]#N)C1.C=O  30  54
C=C(ON)C(C)OC>>C/C=C(/C)ON.C=O  11  50